Computed reactions, easiest found (gas phase, no zero-point energy; products apart)

CCPC(C)(C#CF)C=S

| product | reaction energy (kcal/mol) | barrier (kcal/mol) |
|---|---|---|
| CC(=C=CF)C=S.CC=P | 7.3 ± 0.7 | 36.9 ± 0.7 |
| CCPC(C)=C=C(F)C=S | -22.1 ± 0.7 | 41.5 ± 2.1 |